Computed reactant, transition state and product (electronic energies, gas phase; ±3 kJ/mol)

FC(S)/C=C1\CCNC1 → F.S=C/C=C1\CCNC1 (loss of hydrogen fluoride)

19
reactant, positions in Å
F 0.75 3.12 -1.53
C 0.87 1.75 -1.38
S 2.53 1.21 -1.84
C 0.60 1.38 0.04
C -0.04 0.27 0.39
C -0.62 -0.78 -0.53
C -0.98 -1.91 0.44
N -1.35 -1.17 1.64
C -0.31 -0.17 1.81
H 0.15 1.30 -2.07
H 2.45 1.57 -3.12
H 0.99 2.07 0.77
H 0.09 -1.10 -1.30
H -1.52 -0.40 -1.01
H -0.10 -2.55 0.59
H -1.80 -2.53 0.09
H -1.42 -1.78 2.45
H 0.62 -0.58 2.24
H -0.64 0.65 2.45

19
transition state, 181 kJ/mol above the reactant
F 0.67 2.56 -2.07
C 1.48 1.08 -1.43
S 3.05 1.71 -1.86
C 1.08 0.95 -0.05
C 0.10 0.12 0.33
C -0.78 -0.74 -0.53
C -1.40 -1.70 0.48
N -1.55 -0.84 1.65
C -0.29 -0.12 1.77
H 0.99 0.43 -2.14
H 1.86 2.67 -2.28
H 1.63 1.53 0.68
H -0.25 -1.25 -1.33
H -1.56 -0.12 -0.98
H -0.72 -2.55 0.66
H -2.37 -2.09 0.16
H -1.77 -1.37 2.49
H 0.51 -0.72 2.25
H -0.40 0.80 2.33

19
product, -12 kJ/mol relative to the reactant
F 0.98 1.97 -4.36
C 1.30 1.39 -1.16
S 2.44 2.44 -1.69
C 1.19 0.92 0.18
C 0.21 0.07 0.57
C -0.91 -0.50 -0.26
C -1.51 -1.56 0.66
N -1.32 -0.96 1.98
C 0.06 -0.47 1.97
H 0.57 1.02 -1.88
H 1.55 2.25 -3.66
H 1.92 1.27 0.90
H -0.57 -0.90 -1.21
H -1.64 0.28 -0.47
H -0.97 -2.51 0.53
H -2.57 -1.74 0.47
H -1.47 -1.63 2.72
H 0.80 -1.27 2.11
H 0.22 0.29 2.73

Bond lengths, start to saddle to product (Å; atoms in order): F1-C2 1.39, 1.80, 3.26; S3-H11 1.34, 1.59, 2.18; F1-H11 2.79, 1.22, 0.94


CCNC(=O)N(N)CO → CC/N=C(/O)N(N)CO ([1,3] hydrogen shift)

20
reactant, positions in Å
C 2.11 -1.42 0.91
C 0.60 -1.32 0.96
N 0.16 0.03 1.30
C -0.92 0.67 0.77
O -1.64 1.40 1.42
N -1.16 0.42 -0.60
N -2.29 1.12 -1.10
C -0.04 0.62 -1.51
O 0.27 1.98 -1.70
H 2.41 -2.44 0.67
H 2.55 -1.15 1.87
H 2.53 -0.75 0.15
H 0.16 -1.58 -0.00
H 0.20 -2.02 1.69
H 0.25 0.27 2.28
H -2.54 1.81 -0.39
H -3.06 0.46 -1.14
H -0.32 0.15 -2.46
H 0.85 0.15 -1.11
H -0.52 2.38 -2.06

20
transition state, 192 kJ/mol above the reactant
C 2.24 -1.11 0.92
C 0.75 -1.40 1.02
N -0.02 -0.23 1.40
C -0.91 0.43 0.70
O -1.56 1.19 1.53
N -1.22 0.39 -0.63
N -2.27 1.26 -1.05
C -0.15 0.39 -1.61
O 0.39 1.66 -1.82
H 2.79 -2.01 0.68
H 2.61 -0.71 1.86
H 2.44 -0.36 0.15
H 0.36 -1.82 0.09
H 0.58 -2.15 1.79
H -0.72 0.54 2.25
H -2.33 2.02 -0.37
H -3.13 0.75 -0.98
H -0.57 -0.02 -2.53
H 0.65 -0.24 -1.26
H -0.32 2.20 -2.19

20
product, +75 kJ/mol relative to the reactant
C 2.19 -1.29 0.77
C 0.69 -1.47 0.88
N 0.07 -0.29 1.47
C -0.74 0.42 0.81
O -1.40 1.42 1.45
N -1.12 0.32 -0.54
N -2.27 1.04 -0.95
C -0.07 0.50 -1.52
O 0.34 1.84 -1.66
H 2.66 -2.19 0.38
H 2.62 -1.08 1.75
H 2.45 -0.45 0.12
H 0.25 -1.73 -0.08
H 0.49 -2.30 1.56
H -1.11 1.36 2.37
H -2.36 1.88 -0.39
H -3.08 0.46 -0.74
H -0.45 0.11 -2.46
H 0.81 -0.06 -1.21
H -0.38 2.31 -2.08

Changing bonds at start, saddle and product (Å; atoms numbered as listed): N3-H15 1.01, 1.34, 2.22; O5-H15 2.37, 1.28, 0.96


C[C@@H](CNO)[C@](C)(O)Br → CC(=O)C(C)C[NH2+]O.[Br-] (loss of bromide)

21
reactant, positions in Å
C 0.48 -1.19 -1.42
C 0.60 -0.30 -0.18
C 0.48 1.15 -0.67
N 0.12 2.10 0.38
O 0.26 3.41 -0.19
C -0.46 -0.66 0.88
C -0.77 -2.14 1.01
O -1.64 0.02 0.73
Br 0.37 -0.16 2.69
H 1.16 -0.83 -2.19
H 0.74 -2.22 -1.20
H -0.53 -1.16 -1.83
H 1.58 -0.45 0.26
H 1.42 1.44 -1.16
H -0.31 1.21 -1.42
H 0.82 2.06 1.12
H -0.58 3.82 0.01
H -1.44 -2.29 1.85
H 0.14 -2.72 1.15
H -1.27 -2.47 0.10
H -1.41 0.96 0.70

21
transition state, 47 kJ/mol above the reactant
C 0.40 -1.17 -1.57
C 0.60 -0.35 -0.29
C 0.63 1.14 -0.66
N -0.04 1.94 0.38
O -0.19 3.27 -0.10
C -0.52 -0.68 0.68
C -0.73 -2.10 1.09
O -1.55 0.08 0.67
Br 0.76 0.03 2.71
H 1.15 -0.88 -2.32
H 0.51 -2.23 -1.39
H -0.59 -0.99 -2.00
H 1.54 -0.64 0.17
H 1.65 1.50 -0.81
H 0.07 1.32 -1.57
H 0.50 1.94 1.25
H -1.02 3.57 0.28
H -1.32 -2.14 1.99
H 0.22 -2.61 1.24
H -1.28 -2.60 0.28
H -1.03 1.19 0.54

21
product, -42 kJ/mol relative to the reactant
C 0.93 -1.14 -1.35
C 0.27 -0.40 -0.18
C 0.26 1.10 -0.47
N -0.24 1.84 0.71
O -0.03 3.22 0.58
C -1.12 -0.92 0.13
C -1.30 -2.41 0.25
O -2.05 -0.15 0.28
Br 2.12 1.94 2.45
H 1.92 -0.74 -1.53
H 1.03 -2.20 -1.14
H 0.34 -1.03 -2.26
H 0.88 -0.57 0.72
H 1.27 1.46 -0.62
H -0.37 1.35 -1.32
H 0.36 1.56 1.55
H 0.78 3.32 1.14
H -2.24 -2.61 0.76
H -0.47 -2.86 0.79
H -1.32 -2.85 -0.74
H -1.24 1.67 0.83

Bond lengths, start to saddle to product (Å; atoms in order): C6-Br9 2.05, 2.50, 4.90; O8-H21 0.97, 1.23, 2.07; N4-H21 1.93, 1.25, 1.02